Computed reactions and barriers (electronic energies, gas phase; products apart; closed-shell steps only)

reactant: CO/C(=C1\CCCC1=[S:2])[CH3:1]
product: COC(C1=C([SH:2])CCC1)=[CH2:1]
bonds: broken C1–H3; formed S2–H3
barrier: 22 ± 1 kcal/mol
reaction energy: 2 ± 1 kcal/mol

reactant: C/[C:2](O[CH3:1])=C1/CCCC1=[S:3]
product: C[C:2]1(C2=C([SH:3])CCC2)O[CH2:1]1
bonds: broken C1–H4; formed C1–C2, S3–H4
barrier: 53 ± 1 kcal/mol
reaction energy: 8 ± 1 kcal/mol

reactant: C/[C:2](O[CH3:1])=C1/CCCC1=S
product: C[CH:2]([O+]=[CH2:1])C1=C([S-])CCC1
bonds: broken C1–H3; formed C2–H3
barrier: 72 ± 2 kcal/mol
reaction energy: 50 ± 2 kcal/mol

reactant: CO/C([CH3:1])=[C:2]1\CC[CH2:3]C1=[S:4]
product: COC(=[CH2:1])[CH:2]1CC[CH:3]=C1[SH:4]
bonds: broken C1–H5, C3–H6; formed C2–H6, S4–H5
barrier: 75 ± 1 kcal/mol
reaction energy: 6 ± 1 kcal/mol

reactant: N#CC1=C(C#N)[O:1][CH:2](SS)N1
product: N#CC(/[NH+]=[CH:2]\SS)=C(\C#N)[O-:1]
bonds: broken O1–C2
barrier: 21 ± 1 kcal/mol
reaction energy: 7 ± 1 kcal/mol

reactant: N#CC1=C(C#N)[NH:3][CH:1]([S:2]S)O1
product: N#Cc1o[cH:1][n:3]c1C#N.S[SH:2]
bonds: broken C1–S2, N3–H4; formed S2–H4
barrier: 37 ± 1 kcal/mol
reaction energy: 1 ± 1 kcal/mol

reactant: N#C[C:1]1=[C:2](C#N)OC(S[SH:3])N1
product: N#C[C@H:1]1N[C@H]2O[C@:2]1(C#N)[S:3]S2
bonds: broken S3–H4; formed C1–H4, C2–S3
barrier: 45 ± 2 kcal/mol
reaction energy: 0 ± 1 kcal/mol

reactant: CC/C(Cl)=[CH:1]/C(C)=[S:2]
product: CCC(Cl)=[C:1]=C(C)[SH:2]
bonds: broken C1–H3; formed S2–H3
barrier: 57 ± 1 kcal/mol
reaction energy: 17 ± 1 kcal/mol

reactant: CC/C(Cl)=C/C([CH3:1])=[S:2]
product: CC/C(Cl)=C/C(=[CH2:1])[SH:2]
bonds: broken C1–H3; formed S2–H3
barrier: 59 ± 1 kcal/mol
reaction energy: 6 ± 1 kcal/mol

reactant: CC(/C=C(\Cl)[CH2:1]C)=[S:2]
product: C/C(=C\C(Cl)=[CH:1]/C)[SH:2]
bonds: broken C1–H3; formed S2–H3
barrier: 66 ± 1 kcal/mol
reaction energy: 3 ± 1 kcal/mol

reactant: CC(=S)/[CH:3]=[C:2](\Cl)[CH2:1]C
product: CC(=S)[C@@H:3]1[C@@H:1](C)[C@H:2]1Cl
bonds: broken C1–H4; formed C1–C3, C2–H4
barrier: 69 ± 2 kcal/mol
reaction energy: 6 ± 1 kcal/mol

reactant: CC(=S)/C=[C:2](/[CH2:1]C)[Cl:3]
product: CC(=S)C=[C:2]=[CH:1]C.[ClH:3]
bonds: broken C1–H4, C2–Cl3; formed Cl3–H4
barrier: 73 ± 1 kcal/mol
reaction energy: 27 ± 1 kcal/mol

reactant: CC(/C=[C:2](\Cl)C[CH3:1])=[S:3]
product: C/C(=C\[C:2]1(Cl)C[CH2:1]1)[SH:3]
bonds: broken C1–H4; formed C1–C2, S3–H4
barrier: 81 ± 1 kcal/mol
reaction energy: 14 ± 1 kcal/mol